Loss of carbon dioxide, calculated (gas phase, no zero-point energy; products apart; closed-shell steps only; from a machine-learned potential, ±2 kJ/mol)

barrier, reaction energy in kJ/mol
N=CC1(CO)OC1=O → N=C/C=C/O.O=C=O: 158, -160
O=C(O)C/C=C\Br → C=CCBr.O=C=O: 202, -22
O=C(O)/C=C\Br → C=CBr.O=C=O: 293, -27
O=C(O)/C=C/Br → C=CBr.O=C=O: 298, -15
CO/N=C(/C)C(=O)O → C/C=N/OC.O=C=O: 304, -27